Calculated reaction energies (gas phase, electronic energies; products apart; ±0.8 kcal/mol)

reactant: CO[C@@H](O)O[C@]1(F)O[C@@H](C)S1
product: COC=O.C[C@@H]1O[C@](O)(F)S1
reaction energy: -1 kcal/mol

reactant: CO[C@@H](O)O[C@]1(F)O[C@@H](C)S1
product: CC=S.COC(O)OC(=O)F
reaction energy: -3 kcal/mol

reactant: CO[C@@H](O)O[C@]1(F)O[C@@H](C)S1
product: CC=O.COC(O)OC(F)=S
reaction energy: 9 kcal/mol

reactant: CO[C@@H](O)O[C@]1(F)O[C@@H](C)S1
product: CO.C[C@@H]1O[C@@](F)(OC=O)S1
reaction energy: 7 kcal/mol